Lowest calculated barriers found (gas phase, no zero-point energy; reactants and products apart; closed-shell steps only; machine-learned potential)

**CCCC1OCC=C1O**
  CCCC1OCCC1=O   reaction energy -12 ± 1 kcal/mol   Ea = 66 ± 1 kcal/mol  ([1,3] hydrogen shift)
  CC/C=C/C(O)=C\CO   reaction energy +6 ± 1 kcal/mol   Ea = 70 ± 1 kcal/mol
  CCC.Oc1ccoc1   reaction energy +9 ± 1 kcal/mol   Ea = 79 ± 1 kcal/mol
  CCCCOCC=C=O   reaction energy +12 ± 1 kcal/mol   Ea = 87 ± 1 kcal/mol

---

**N#COC(=N)F.OC1=CN=C=C1**
  N=C(F)OC(=N)C1N=C=CC1=O   reaction energy -43 ± 2 kcal/mol   Ea = 7 ± 2 kcal/mol  (addition)
  N#CO[C@@]1(F)N[C@@]12C=C(O)C=N2   reaction energy -67 ± 2 kcal/mol   Ea = 8 ± 2 kcal/mol  ([2+1] cycloaddition)
  N#CO/C(F)=N\C1C=C(O)C=N1   reaction energy -76 ± 2 kcal/mol   Ea = 10 ± 2 kcal/mol  (addition)
  N#CO[C@@](N)(F)[C@H]1N=C=CC1=O   reaction energy -38 ± 2 kcal/mol   Ea = 15 ± 2 kcal/mol  (addition)

---

**CSC(C)(N)CS**
  C/C(N)=C/S.CS   reaction energy +17 ± 1 kcal/mol   Ea = 47 ± 1 kcal/mol  (loss of methanethiol)
  CSCC(C)(N)S   reaction energy +1 ± 1 kcal/mol   Ea = 52 ± 1 kcal/mol
  C=C(N)CS.CS   reaction energy +20 ± 1 kcal/mol   Ea = 52 ± 1 kcal/mol  (loss of methanethiol)
  CC(=N)CS.CS   reaction energy +17 ± 1 kcal/mol   Ea = 52 ± 1 kcal/mol  (loss of methanethiol)
  CSC(C)([NH3+])[CH-]S   reaction energy +58 ± 1 kcal/mol   Ea = 66 ± 1 kcal/mol  ([1,3] hydrogen shift)
  C=C(CS)SC.N   reaction energy +17 ± 1 kcal/mol   Ea = 76 ± 1 kcal/mol  (loss of ammonia)
  C=S.CSC(C)N   reaction energy +29 ± 1 kcal/mol   Ea = 77 ± 1 kcal/mol
  CCC(=N)SC.S   reaction energy +11 ± 1 kcal/mol   Ea = 82 ± 1 kcal/mol  (loss of hydrogen sulfide)

---

**C=C1OCC=C=C1C**
  C=C=O.C=CC#CC   reaction energy -1 ± 1 kcal/mol   Ea = 31 ± 1 kcal/mol  (retro-[4+2] cycloaddition)
  C=C1C=CCOC1=C   reaction energy -38 ± 1 kcal/mol   Ea = 50 ± 1 kcal/mol  ([1,3] hydrogen shift)